Easiest reactions found, calculated (electronic energies, gas phase; products apart; closed-shell steps only)

Reactant: CC1=C[C@H](C)[C@@H](C)N1CO
Product: C=O.CC1=N[C@H](C)[C@@H](C)C1
Reaction energy: +12.3 ± 0.7 kcal/mol
Barrier: 42.9 ± 0.7 kcal/mol

Reactant: CC1=C[C@H](C)[C@@H](C)N1CO
Product: C=O.CC1=C[C@H](C)[C@@H](C)N1
Reaction energy: +19.5 ± 0.7 kcal/mol
Barrier: 44.3 ± 0.7 kcal/mol

Reactant: CC1=C[C@H](C)[C@@H](C)N1CO
Product: CC/C(C)=C\C(C)=N\CO
Reaction energy: +11.8 ± 0.7 kcal/mol
Barrier: 80.2 ± 0.8 kcal/mol

Reactant: CC1=C[C@H](C)[C@@H](C)N1CO
Product: C[C@H]1[C@H]2OCN([C@H]2C)[C@@H]1C
Reaction energy: +6.1 ± 0.7 kcal/mol
Barrier: 85.8 ± 0.8 kcal/mol

---

Reactant: C=CC(=C)[C@H]1N=C=C[C@@H]1O
Product: C=CC1=C[C@@H](O)[C@@H](C#N)C1
Reaction energy: -89.0 ± 2.1 kcal/mol
Barrier: 14.1 ± 2.1 kcal/mol

Reactant: C=CC(=C)[C@H]1N=C=C[C@@H]1O
Product: C=CC(=C)C1N=C1/C=C/O
Reaction energy: -38.7 ± 2.1 kcal/mol
Barrier: 22.4 ± 2.1 kcal/mol

---

Reactant: CC(=O)CN(C)/C=C/CCO
Product: C=C([O-])C/[N+](C)=C\CCCO
Reaction energy: +37.7 ± 0.8 kcal/mol
Barrier: 45.0 ± 0.8 kcal/mol

Reactant: CC(=O)CN(C)/C=C/CCO
Product: C=C(C)OC(/C=N\C)CCO
Reaction energy: +15.4 ± 0.8 kcal/mol
Barrier: 56.4 ± 0.8 kcal/mol

Reactant: CC(=O)CN(C)/C=C/CCO
Product: C=C(C)O.C=N/C=C/CCO
Reaction energy: +23.0 ± 0.8 kcal/mol
Barrier: 60.0 ± 0.8 kcal/mol

Reactant: CC(=O)CN(C)/C=C/CCO
Product: C=C/C=C/N(C)CC(C)=O.O
Reaction energy: +6.3 ± 0.8 kcal/mol
Barrier: 70.9 ± 0.8 kcal/mol

Reactant: CC(=O)CN(C)/C=C/CCO
Product: C=C(O)CN(C)/C=C/CCO
Reaction energy: +8.3 ± 0.8 kcal/mol
Barrier: 71.0 ± 0.8 kcal/mol

Reactant: CC(=O)CN(C)/C=C/CCO
Product: CC(=O)CN(C)CC1CCO1
Reaction energy: +13.3 ± 0.8 kcal/mol
Barrier: 80.2 ± 0.8 kcal/mol

Reactant: CC(=O)CN(C)/C=C/CCO
Product: C/C=C/N(C)CC(C)=O.C=O
Reaction energy: +18.3 ± 0.8 kcal/mol
Barrier: 90.2 ± 0.8 kcal/mol

---

Reactant: NC(Cl)N1BC1
Product: N/C=[N+]1\C[BH-]1Cl
Reaction energy: -31.8 ± 0.4 kcal/mol
Barrier: 6.7 ± 0.4 kcal/mol

Reactant: NC(Cl)N1BC1
Product: Cl.N=CN1BC1
Reaction energy: +11.0 ± 0.4 kcal/mol
Barrier: 16.6 ± 0.5 kcal/mol

Reactant: NC(Cl)N1BC1
Product: N/C=N\BCCl
Reaction energy: -34.2 ± 0.4 kcal/mol
Barrier: 36.1 ± 0.4 kcal/mol

Reactant: NC(Cl)N1BC1
Product: NC1CN1BCl
Reaction energy: -36.3 ± 0.4 kcal/mol
Barrier: 54.6 ± 0.4 kcal/mol

Reactant: NC(Cl)N1BC1
Product: B1CN1.N=CCl
Reaction energy: +19.7 ± 0.4 kcal/mol
Barrier: 77.5 ± 0.5 kcal/mol

---

Reactant: NCOC1=C(O)ON[SiH2]1
Product: NCOC1(C(=O)O)N[SiH2]1
Reaction energy: -31.3 ± 0.6 kcal/mol
Barrier: 29.8 ± 2.1 kcal/mol

Reactant: NCOC1=C(O)ON[SiH2]1
Product: N[SiH]1[NH2+]CO/C1=C(/[O-])O
Reaction energy: -53.4 ± 0.6 kcal/mol
Barrier: 48.1 ± 0.7 kcal/mol

Reactant: NCOC1=C(O)ON[SiH2]1
Product: NCO/C(=[SiH]/N)C(=O)O
Reaction energy: -43.9 ± 0.6 kcal/mol
Barrier: 49.8 ± 0.6 kcal/mol

Reactant: NCOC1=C(O)ON[SiH2]1
Product: NCOC(=C=O)[SiH2]NO
Reaction energy: +13.3 ± 0.6 kcal/mol
Barrier: 56.9 ± 0.6 kcal/mol

---

Reactant: C=C(C)C(N)C=S
Product: C=C(C)C1(N)CS1
Reaction energy: -4.9 ± 0.5 kcal/mol
Barrier: 36.8 ± 0.5 kcal/mol

Reactant: C=C(C)C(N)C=S
Product: C=C1C[C@H](S)[C@@H]1N
Reaction energy: +5.8 ± 0.5 kcal/mol
Barrier: 43.2 ± 0.5 kcal/mol

Reactant: C=C(C)C(N)C=S
Product: C=C1C[C@H](S)[C@H]1N
Reaction energy: +4.5 ± 0.5 kcal/mol
Barrier: 45.8 ± 0.5 kcal/mol

Reactant: C=C(C)C(N)C=S
Product: C[C@]12CS[C@H]1[C@H]2N
Reaction energy: +7.9 ± 0.5 kcal/mol
Barrier: 48.0 ± 2.1 kcal/mol

Reactant: C=C(C)C(N)C=S
Product: C#CC.N/C=C\S
Reaction energy: +31.1 ± 0.5 kcal/mol
Barrier: 54.6 ± 0.5 kcal/mol

Reactant: C=C(C)C(N)C=S
Product: C=C(C)/C(N)=C\S
Reaction energy: -3.9 ± 0.5 kcal/mol
Barrier: 56.0 ± 0.5 kcal/mol

Reactant: C=C(C)C(N)C=S
Product: C=C1CSCC1N
Reaction energy: -15.3 ± 0.5 kcal/mol
Barrier: 56.0 ± 2.1 kcal/mol

Reactant: C=C(C)C(N)C=S
Product: CC1(C)NC1C=S
Reaction energy: +4.8 ± 0.5 kcal/mol
Barrier: 76.0 ± 0.5 kcal/mol

Reactant: C=C(C)C(N)C=S
Product: C=CC.N=CC=S
Reaction energy: +20.4 ± 0.5 kcal/mol
Barrier: 103.3 ± 0.5 kcal/mol

---

Reactant: C=CN(C)CF
Product: [CH2-]/[N+](=C\C)CF
Reaction energy: +33.5 ± 0.4 kcal/mol
Barrier: 56.2 ± 0.4 kcal/mol

Reactant: C=CN(C)CF
Product: C/N=C\F.C=C
Reaction energy: +18.3 ± 0.4 kcal/mol
Barrier: 84.3 ± 0.5 kcal/mol

Reactant: C=CN(C)CF
Product: C/N=C/F.C=C
Reaction energy: +19.1 ± 0.4 kcal/mol
Barrier: 88.4 ± 2.0 kcal/mol

Reactant: C=CN(C)CF
Product: C=CN=C.CF
Reaction energy: +25.0 ± 0.4 kcal/mol
Barrier: 98.0 ± 0.4 kcal/mol

---

Reactant: C=C(C#N)/C(=C\S)C[SiH2]Cl
Product: C/C(C#N)=C(/C=S)C[SiH2]Cl
Reaction energy: -7.9 ± 0.7 kcal/mol
Barrier: 48.1 ± 2.1 kcal/mol

Reactant: C=C(C#N)/C(=C\S)C[SiH2]Cl
Product: C=C1C(=N)SC=C1C[SiH2]Cl
Reaction energy: -12.0 ± 0.7 kcal/mol
Barrier: 49.5 ± 0.7 kcal/mol

Reactant: C=C(C#N)/C(=C\S)C[SiH2]Cl
Product: N=C=C1CSC=C1C[SiH2]Cl
Reaction energy: +4.3 ± 0.7 kcal/mol
Barrier: 63.1 ± 0.7 kcal/mol

Reactant: C=C(C#N)/C(=C\S)C[SiH2]Cl
Product: C=C(C#N)C(C=S)C[SiH2]Cl
Reaction energy: +4.5 ± 0.7 kcal/mol
Barrier: 63.5 ± 0.7 kcal/mol

Reactant: C=C(C#N)/C(=C\S)C[SiH2]Cl
Product: N=C=C1C[SiH](Cl)C/C1=C/S
Reaction energy: -0.2 ± 0.7 kcal/mol
Barrier: 73.5 ± 0.8 kcal/mol